[1,4] hydrogen shift, calculated (gas phase, no zero-point energy; closed-shell steps only; machine-learned potential)

(reaction energy; kJ/mol)
- C[C@]1(S)CN[C@@H](O)C1=O → C[C@]1([S-])C[NH2+][C@@H](O)C1=O: 54 ± 3
- C#CC(=S)C1=CCN(S)S1 → C#CC(=S)C1=[S+]N([S-])CC1: 38 ± 9
- C=C=CN(C)CN → C=C[CH-][N+](=C)CN: 35 ± 2
- CC(N)N(N)C(=S)N(N)[SiH3] → CC(N)/[N+]([NH-])=C(/S)N(N)[SiH3]: 162 ± 3
- CCC(C)([SiH3])/C(N)=C(/C)Br → CC[C@](C)([SiH2-])C(=[NH2+])[C@H](C)Br: 66 ± 3
- C/C(CN)=N/C#CN → CC(=C/N)/N=C/[C]N: 20 ± 2
- CC1=C(C)PNC1 → CC1=[PH]=NCC1C: 184 ± 2
- OC(F)C1=CCNP1 → OC(F)C1=[PH]=NCC1: 174 ± 2
- C=C1[SiH2]COC1=O → C=C1[SiH-]COC1=[OH+]: 219 ± 2
- O=BCN=C=O → O=[B-]=C[N+]#CO: 209 ± 2